Calculated reactions (gas phase, no zero-point energy; machine-learned potential, ±2 kJ/mol)

reaction, barrier (kJ/mol)
C=C1CN1CNC>>C=NC.CC1=NC1  167
C=C1CN1CNC>>C=NCC(=C)NC  204
C=C1CN1CNC>>C=C1CN1.C=NC  243